Calculated reactions, lowest barriers found (electronic energies, gas phase; relative to the pair in contact; products in contact; closed-shell steps only; ±3 kJ/mol)

From C=[N+]([O-])[O-].CC(C)C(C)Br

| product | barrier (kJ/mol) | reaction energy (kJ/mol) |
|---|---|---|
| C=[N+]([O-])OC(C)C(C)C.[Br-] | 73 | -44 |
| CC(C)C(C)C[N+](=O)[O-].[Br-] | 79 | -148 |
| C=[N+]([O-])O.CC=C(C)C.[Br-] | 88 | 0 |
| C=CC(C)C.C=[N+]([O-])O.[Br-] | 101 | +5 |

From C=[N+]([O-])[O-].COC(=O)OC[N+](=O)[O-]

| product | barrier (kJ/mol) | reaction energy (kJ/mol) |
|---|---|---|
| COC(=O)OC=[N+]([O-])[O-].C[N+](=O)[O-] | 69 | -7 |
| C=[N+]([O-])OCOC(=O)OC.O=N[O-] | 107 | +12 |
| C=O.COC(=O)OCN=O.O=N[O-] | 147 | -48 |

From CC#CCC#[NH+].O

| product | barrier (kJ/mol) | reaction energy (kJ/mol) |
|---|---|---|
| C/C([OH2+])=C1\CC1=N | 237 | +194 |